Isomers by computed energy, kcal/mol (gas phase, electronic energies; best shapes found; ±0.6 kcal/mol)

C#CC1(C)CSC(=O)N1  0
C#C/C(C)=C/SC(N)=O  9
C=C1N2C(=O)SCC12C  11
C#CC(=C)CSC(N)=O  12
C#CC1(C)CSC(O)=N1  13
C#CC(C)(CS)N=C=O  15
C#CC(=C)CSC(=N)O  29
CC1=C=COC(=N)SC1  38

---

C=C1CC(N)CC(C)=N1  0
C=C(C)/N=C(C)\C=C\N  14
C=C1N=C(C)[C@@H]1[C@H](C)N  26
C=C=N/C(C)=C\C(C)N  32

---

C=CC(=C)/C=C/CC  0
CC/C=C/C1=CCC1  6
C=CC1=CC(CC)C1  6
C=C/C(C)=C/C1CC1  7

---

C=C(C)N(C)C(=O)O  0
C=C(C)/N=C(\O)OC  19
C=C([CH2-])[NH+](C)C(=O)O  74

---

O=C(O)NOC(F)(F)F  0
O=C(NO)OC(F)(F)F  7
OC(O)=NOC(F)(F)F  9
O=C(O)NC(F)(F)OF  45

---

CC1(O)CN(S(C)(=O)=O)C(=O)O1  0
CC(=O)CN(C(=O)O)S(C)(=O)=O  1
C/C(O)=C/N(C(=O)O)S(C)(=O)=O  14
C=C(O)CN(C(=O)O)S(C)(=O)=O  15
C=S(=O)(O)N(CC(C)=O)C(=O)O  47

---

C[C@@H]1C(=O)C[C@@]1(F)[C@@](N)(F)Cl  0
C=C1O[C@@](F)([C@@](N)(F)Cl)[C@@H]1C  12
C[C@@H]1[C@@]2(C)N[C@](F)(Cl)[C@]1(F)O2  12

---

C[C@H]1OC(C)(C)O[C@H]1F  0
C[C@H]1CO[C@H](C)[C@H](F)O1  9
C[C@@H]1CO[C@H](C)[C@H](F)O1  11
C=C(C)O[C@@H](F)[C@@H](C)O  18

---

O=C(O)NC1CC1  0
C=CCOC(=N)O  17
OC(O)=NC1CC1  19
N=C(O)OC1CC1  24

---

CN(O)C(N)(S)NCN  0
C[NH+](O)C(N)([S-])NCN  4
CN(O)C([NH3+])([S-])NCN  7
C[NH+]([O-])C(N)(S)NCN  13